Isomers, calculated energies in kJ/mol (gas phase, no zero-point energy; best shapes found)

isomer,energy
C=NC[C@@]1(F)C(=N)CC[C@@H]1C,0
C=NC[C@@](F)(C#N)[C@@H](C)CC,11 ± 3
C=NCN=C=C(F)C(C)CC,163 ± 3

isomer,energy
N=CS/N=C/CF,0
N=C/C(CF)=N/S,0
N=CC(CF)N=S,89 ± 9